Easiest reactions found, calculated (gas phase, electronic energies; products apart; closed-shell steps only; from a machine-learned potential)

FC1(F)NCS1

| product | barrier (kJ/mol) | reaction energy (kJ/mol) | kind |
|---|---|---|---|
| C=[NH+]C(F)(F)[S-] | 151 ± 2 | +96 ± 2 | ring opening |
| C=S.N=C(F)F | 192 ± 2 | +81 ± 2 | retro-[2+2] cycloaddition |
| F.FC1=NCS1 | 199 ± 2 | +51 ± 2 | loss of hydrogen fluoride |

[BH3-]/[O+]=C1\C=CC(=O)C(CN)=C1

| product | barrier (kJ/mol) | reaction energy (kJ/mol) | kind |
|---|---|---|---|
| BOC1C=CC(=O)C(CN)=C1 | 68 ± 3 | -136 ± 3 | [1,3] hydrogen shift |

CCOC=C(F)F

| product | barrier (kJ/mol) | reaction energy (kJ/mol) | kind |
|---|---|---|---|
| C=C.O=CC(F)F | 205 ± 2 | +20 ± 2 | loss of ethylene |
| C/C=[O+]/[CH-]C(F)F | 234 ± 2 | +157 ± 2 | [1,4] hydrogen shift |

COCCC(C(=O)O)c1ccncc1

| product | barrier (kJ/mol) | reaction energy (kJ/mol) | kind |
|---|---|---|---|
| COCCCc1ccncc1.O=C=O | 337 ± 4 | -24 ± 4 | loss of carbon dioxide |

C/C(N)=C(\Cl)C(=S)CC(C)F

| product | barrier (kJ/mol) | reaction energy (kJ/mol) | kind |
|---|---|---|---|
| CC(=N)/C(Cl)=C(\S)CC(C)F | 43 ± 3 | +39 ± 3 | [1,5] hydrogen shift |
| C/C=C/C(=S)/C(Cl)=C(/C)N.F | 239 ± 3 | +54 ± 3 | loss of hydrogen fluoride |
| C/C(N)=C(Cl)/C(S)=C/C(C)F | 247 ± 3 | +52 ± 3 | [1,3] hydrogen shift |
| C=CCC(=S)/C(Cl)=C(/C)N.F | 254 ± 3 | +70 ± 3 | loss of hydrogen fluoride |

NCC(B(O)O)C(=O)O

| product | barrier (kJ/mol) | reaction energy (kJ/mol) | kind |
|---|---|---|---|
| NCC(B(O)O)=C(O)O | 202 ± 3 | +66 ± 3 |  |
| C=N.OB(O)C=C(O)O | 210 ± 3 | +171 ± 3 |  |
| NCC1B(O)OC1(O)O | 241 ± 3 | +141 ± 3 |  |
| NCC(=C=O)B(O)O.O | 330 ± 3 | +140 ± 3 | loss of water |

N=C[C@@H](N=O)[C@]1(S)C=NNC1

| product | barrier (kJ/mol) | reaction energy (kJ/mol) | kind |
|---|---|---|---|
| N=CC1[NH+]([O-])SC12C=NNC2 | 115 ± 9 | +48 ± 3 |  |
| N=C/C=N\O.Sc1cn[nH]c1 | 140 ± 3 | -96 ± 3 |  |
| N=C[C@@H]([N-]O)[C@@]12C[NH+]=N[C@@H]1S2 | 158 ± 9 | +128 ± 9 |  |

NC1OCN(N)CP1

| product | barrier (kJ/mol) | reaction energy (kJ/mol) | kind |
|---|---|---|---|
| NC=[PH]1CN(N)CO1 | 203 ± 2 | +86 ± 3 | [1,2] shift of a group |
| N/C=P/CN(N)CO | 228 ± 3 | +43 ± 2 |  |
| N/C=P\CN(N)CO | 230 ± 3 | +17 ± 2 |  |
| N.NN1COC=PC1 | 242 ± 2 | +58 ± 2 | loss of ammonia |
| N=CPCN(N)CO | 267 ± 2 | +61 ± 2 |  |

CC(C(=O)O)C(F)F

| product | barrier (kJ/mol) | reaction energy (kJ/mol) | kind |
|---|---|---|---|
| C/C(=C\F)C(=O)O.F | 272 ± 2 | +72 ± 2 | loss of hydrogen fluoride |
| CC(=C(O)O)C(F)F | 319 ± 2 | +95 ± 2 | [1,3] hydrogen shift |
| CCC(F)F.O=C=O | 329 ± 2 | -28 ± 2 | loss of carbon dioxide |
| CC(=C=O)C(F)F.O | 332 ± 2 | +159 ± 2 | loss of water |
| CC1C(O)(O)C1(F)F | 406 ± 2 | +193 ± 2 |  |
| C[C@@H](F)[C@@H](F)C(=O)O | 427 ± 2 | +40 ± 2 |  |

O=C(O)CCOc1ccccc1

| product | barrier (kJ/mol) | reaction energy (kJ/mol) | kind |
|---|---|---|---|
| C=CC(=O)O.O=C1C=CC=CC1 | 238 ± 2 | +142 ± 2 |  |
| C=CC(=O)O.Oc1ccccc1 | 260 ± 2 | +63 ± 2 |  |
| O=C1CCO[C@@H]2C=CC=C[C@H]2O1 | 334 ± 2 | +142 ± 2 |  |

CC[C@@]1(C)[C@H](O)O[SiH2]P1O

| product | barrier (kJ/mol) | reaction energy (kJ/mol) | kind |
|---|---|---|---|
| CCC(C)(C=O)P(O)[SiH2]O | 205 ± 3 | +17 ± 3 |  |

CC(CO)C(=O)O

| product | barrier (kJ/mol) | reaction energy (kJ/mol) | kind |
|---|---|---|---|
| C=O.CC=C(O)O | 197 ± 1 | +198 ± 1 | loss of formaldehyde |
| CC1COC1(O)O | 236 ± 1 | +101 ± 1 |  |
| CC1COC1=O.O | 253 ± 1 | +93 ± 1 | loss of water |
| C=C(C)C(=O)O.O | 275 ± 1 | +48 ± 1 | loss of water |
| CC(=C=O)CO.O | 324 ± 1 | +166 ± 1 | loss of water |
| CCCO.O=C=O | 325 ± 1 | -8 ± 1 | loss of carbon dioxide |
| CC(CO)=C(O)O | 328 ± 1 | +103 ± 1 | [1,3] hydrogen shift |
| C=O.CCC(=O)O | 396 ± 1 | +86 ± 1 | loss of formaldehyde |
| CCC(O)C(=O)O | 456 ± 1 | -1 ± 1 |  |